Computed reactions and barriers (gas phase, no zero-point energy; relative to the pair in contact; products in contact; machine-learned potential, ±0.8 kcal/mol)

reactant: C=C(C)C[S:1](=O)(=O)[Cl:2].C=[N+]([O-])[O-:3]
product: C=C(C)C[S:1](=O)(=O)[O:3][N+](=C)[O-].[Cl-:2]
bonds: broken S1-Cl2; formed S1-O3
reaction energy: -3.8 kcal/mol
barrier: 14.0 kcal/mol

reactant: C=C(C)[CH2:1][S:2](=O)(=O)Cl.C=[N+]([O-])[O-:3]
product: C=C(C)[CH2:1][O:3][N+](=C)[O-].O=[S:2]([O-])Cl
bonds: broken C1-S2; formed C1-O3
reaction energy: -17.1 kcal/mol
barrier: 17.0 kcal/mol

reactant: C=C(CS(=O)(=O)Cl)[CH3:1].[O-][N+]([O-])=[CH2:2]
product: O=[N+]([O-])[CH3:2].[CH2-]C(CS(=O)(=O)Cl)=[CH2:1]
bonds: broken C1-H3; formed H3-C2
reaction energy: 26.7 kcal/mol
barrier: 31.4 kcal/mol

reactant: CC(CS(=O)(=O)Cl)=[CH2:1].[O-][N+]([O-])=[CH2:2]
product: CC(CS(=O)(=O)Cl)=[CH-:1].O=[N+]([O-])[CH3:2]
bonds: broken C1-H3; formed H3-C2
reaction energy: 37.6 kcal/mol
barrier: 38.4 kcal/mol